Easiest reactions found, calculated (electronic energies, gas phase; reactants and products apart)

CP(C)C.O=[N+]([O-])/C=C/S
→ CP1(C)(C)ON(/C=C/S)O1: barrier 18.8 ± 0.7 kcal/mol, ΔE -15.4 ± 0.7 kcal/mol  ([3+1] cycloaddition)
→ CP(C)(C)=O.O=N/C=C/S: barrier 29.9 ± 2.2 kcal/mol, ΔE -45.3 ± 0.7 kcal/mol  (substitution at oxygen)


CP(C)C.O=[N+]([O-])/C=C\S
→ CP1(C)(C)ON(/C=C\S)O1: barrier 18.8 ± 0.7 kcal/mol, ΔE -15.7 ± 0.7 kcal/mol  ([3+1] cycloaddition)
→ CP(C)(C)=O.O=N/C=C\S: barrier 31.2 ± 0.8 kcal/mol, ΔE -44.6 ± 0.7 kcal/mol  (substitution at oxygen)


C=C[C@@]12N[C@@H]1[C@@H](C)C2=O
→ C=CC(=C=O)N/C=C/C: barrier 19.9 ± 0.6 kcal/mol, ΔE -3.0 ± 0.6 kcal/mol
→ C=CC1=C([O-])C(C)C=[NH+]1: barrier 23.5 ± 2.1 kcal/mol, ΔE -16.0 ± 0.7 kcal/mol  (ring opening)
→ C=CC1(C(=O)CC)C=N1: barrier 58.2 ± 0.7 kcal/mol, ΔE 2.7 ± 0.6 kcal/mol
→ C=CC1(/C(O)=C\C)C=N1: barrier 62.0 ± 0.6 kcal/mol, ΔE 16.4 ± 0.6 kcal/mol
→ C=CC1(N)C=C(C)C1=O: barrier 62.1 ± 0.6 kcal/mol, ΔE -12.6 ± 0.6 kcal/mol
→ C=C[C@H]1N=C[C@@H](C)C1=O: barrier 65.2 ± 0.6 kcal/mol, ΔE -29.8 ± 0.6 kcal/mol